Calculated reactions, lowest barriers found (electronic energies, gas phase; products apart; closed-shell steps only; ±0.6 kcal/mol)

**CC(C)C(O)(C#N)CO**
  C=O.CC(C)C(O)=C=N   barrier 59 kcal/mol; energy change 52 kcal/mol
  C=CC.N=C=C(O)CO   barrier 75 kcal/mol; energy change 59 kcal/mol
  CC(C)C1(CO)OC1=N   barrier 84 kcal/mol; energy change 27 kcal/mol
  CCC.N#CC(=O)CO   barrier 91 kcal/mol; energy change 20 kcal/mol
  CC(C)(O)C(C#N)CO   barrier 92 kcal/mol; energy change -3 kcal/mol
  CC(C)C(=O)C#N.CO   barrier 95 kcal/mol; energy change 20 kcal/mol
  C=O.CC(C)C(O)C#N   barrier 99 kcal/mol; energy change 23 kcal/mol

**CC(O)([SiH3])C#N**
  CC(O)=C=N[SiH3]   barrier 55 kcal/mol; energy change 12 kcal/mol
  CC1(C#N)O[SiH2]1.[H][H]   barrier 62 kcal/mol; energy change 20 kcal/mol
  CC(=[SiH2])C#N.O   barrier 66 kcal/mol; energy change 22 kcal/mol
  C=C([SiH3])C#N.O   barrier 67 kcal/mol; energy change 7 kcal/mol
  CC1([SiH3])OC1=N   barrier 83 kcal/mol; energy change 24 kcal/mol

**CC(C)CC(O)(C#N)Oc1ccccc1**
  C#N.CC(C)CC(=O)Oc1ccccc1   barrier 48 kcal/mol; energy change -1 kcal/mol

**COCC(O)C#N**
  C=C(O)C#N.CO   barrier 68 kcal/mol; energy change 14 kcal/mol
  O=CCO.[C-]#[N+]C   barrier 95 kcal/mol; energy change 23 kcal/mol
  COC.N#CC=O   barrier 106 kcal/mol; energy change 24 kcal/mol